Addition, calculated reaction energy and barrier (gas phase, electronic energies; relative to separate molecules; closed-shell steps only; from a machine-learned potential, ±0.8 kcal/mol)

(reaction energy, barrier; kcal/mol)
OC1=C2CN2N1.OPCCS | O[C@]1(OPCCS)NN2C[C@@H]21 | -55.8 | 1.9
CC(N=N)ON.O=C1[C@@H]2N=N[C@H]12 | C[C@H](N=N)ON[C@@]1(O)[C@H]2N=N[C@H]21 | -20.8 | 23.0
C=NC1C=NC1.N/C(Cl)=C\P | C=NC1CN(C(N)(Cl)C=P)C1 | -20.9 | 29.7
C=CC(O)SC.O=C1C=COC1 | CS/C(O)=C/CC1CC(=O)CO1 | -20.6 | 37.2
CCC1C[SiH2]1.[C-]#[N+]C(=O)SN | [C-]#[N+][C@H](O[Si@@H]1C[C@@H]1CC)SN | -31.1 | 39.1
C=C/C=C/Cl.CNC(=N)OO | C/N=C(\NC(C)/C=C/Cl)OO | -13.6 | 44.7